Calculated reactions and barriers (gas phase, no zero-point energy; reactants and products apart; closed-shell steps only)

C=C[Si@H]1[CH:1]=C[C@@H:2]2[CH2:3][C@:4]12F → C=C[SiH]1[CH2:1]C=[CH:2][CH:3]=[C:4]1F (rearrangement): broken C2–C4, C3–H5; formed C1–H5; activation energy 65.0 ± 0.6 kcal/mol, reaction energy -13.4 ± 0.6 kcal/mol

F[C@]12C[C@H]1C=C[Si@@H:3]2[CH:2]=[CH2:1] → F[C@]12C[C@H]1C=C[Si:3]21[CH2:1][CH2:2]1 (rearrangement): broken Si3–H4; formed C1–Si3, C2–H4; activation energy 72.7 ± 2.1 kcal/mol, reaction energy 9.7 ± 0.6 kcal/mol

CCC=[C:2]=C(C)C#CN=[CH2:1] → CC/C=[C:2]1\C(C)=C=C=N[CH2:1]1 (ring closure (ring of 6)): formed C1–C2; activation energy 50.1 ± 0.7 kcal/mol, reaction energy 12.1 ± 0.8 kcal/mol

CCN(OC)C1=N[NH:1][NH:2]1 → CCN(OC)C(N=[NH:1])=[NH:2] (ring opening): broken N1–N2; activation energy 26.1 ± 0.6 kcal/mol, reaction energy -24.7 ± 0.6 kcal/mol

CC[N:1](C1=[N:4]NN1)[O:2][CH3:3] → CC[N:1]=C1NN[NH:4]1.[O:2]=[CH2:3] (loss of formaldehyde): broken N1–O2, C3–H5; formed N4–H5; activation energy 33.7 ± 0.7 kcal/mol, reaction energy -19.0 ± 0.6 kcal/mol

CCN(OC)[C:1]1=NN[NH:2]1 → CCN(OC)[CH:1]1N=[NH+][N-:2]1 ([1,2] hydrogen shift): broken N2–H3; formed C1–H3; activation energy 51.4 ± 0.6 kcal/mol, reaction energy 17.6 ± 0.7 kcal/mol

CNC[C:1](Cl)=[S:2].OCC(F)(S)[SH:3] → CNC[C@:1](Cl)([SH:2])[S:3][C@@](F)(S)CO (addition): broken S3–H4; formed C1–S3, S2–H4; activation energy 42.9 ± 0.9 kcal/mol, reaction energy -12.6 ± 0.8 kcal/mol

CCC[C:1]([OH:2])([S:3]Cl)[N:4](OC)[Cl:5] → CCC[C:1](=[O:2])[N:4](OC)[S:3]Cl.[ClH:5] (loss of hydrogen chloride): broken C1–S3, O2–H6, N4–Cl5; formed S3–N4, Cl5–H6; activation energy 24.5 ± 0.8 kcal/mol, reaction energy -21.6 ± 0.8 kcal/mol

CCC[C:1](N(Cl)OC)([OH:2])[S:3]Cl → CCC[C:1](N(Cl)OC)=[O:2].Cl[SH:3] (fragmentation): broken C1–S3, O2–H4; formed S3–H4; activation energy 36.4 ± 0.8 kcal/mol, reaction energy 8.6 ± 0.8 kcal/mol

CCCC(O)(SCl)[N:1]([Cl:2])[O:3][CH3:4] → CCCC(O)(SCl)[N:1]=[O:3].[Cl:2][CH3:4] (loss of chloromethane): broken N1–Cl2, O3–C4; formed Cl2–C4; activation energy 63.2 ± 0.8 kcal/mol, reaction energy -6.3 ± 0.8 kcal/mol

Cc1o[c:2](=[S:3])osoc1Br.FCC(F)=[NH:1] → CC1=C(Br)OSO[C:2](/[N:1]=C(/F)CF)([SH:3])O1 (addition): broken N1–H4; formed N1–C2, H4–S3; activation energy 27.3 ± 1.1 kcal/mol, reaction energy -10.9 ± 1.1 kcal/mol

Cc1[o:3][c:4](=S)oso[c:5]1Br.FC[C:2](F)=[NH:1] → CC(=[O:3])[C@@:5]1(Br)OSO[C:4](=S)[NH:1][C@:2]1(F)CF (two become one): broken O3–C4; formed N1–C4, C2–C5; activation energy 33.6 ± 1.1 kcal/mol, reaction energy -39.2 ± 1.1 kcal/mol

FC[C:2](F)=[NH:1].S=c1oso[c:4](Br)c([CH3:3])o1 → FC[C@:2](F)([NH2:1])[C@:4]1(Br)OSOC(=S)OC1=[CH2:3] (addition): broken C3–H5; formed N1–H5, C2–C4; activation energy 41.0 ± 1.1 kcal/mol, reaction energy -20.1 ± 1.1 kcal/mol

C[c:3]1oc(=S)oso[c:4]1Br.FC(=[NH:1])[CH2:2]F → C[C@@:3]1([NH:1]/C(F)=[CH:2]/F)OC(=S)OSO[C@H:4]1Br (addition): broken C2–H5; formed N1–C3, H5–C4; activation energy 44.2 ± 1.1 kcal/mol, reaction energy -17.5 ± 1.1 kcal/mol

Cc1o[c:3](=[S:4])osoc1Br.FC(=[NH:1])[CH2:2]F → CC1=C(Br)OSO[CH:3]([S:4][NH:1]/C(F)=[CH:2]\F)O1 (addition): broken C2–H5; formed N1–S4, H5–C3; activation energy 49.1 ± 1.1 kcal/mol, reaction energy 5.4 ± 1.1 kcal/mol

C/C(=C\O)[C:2](C)([S:1]C)[OH:3] → C/C(=C\O)[C:2](C)=[O:3].C[SH:1] (loss of methanethiol): broken S1–C2, O3–H4; formed S1–H4; activation energy 40.1 ± 0.7 kcal/mol, reaction energy 5.0 ± 0.6 kcal/mol

C/C(=C\[OH:3])[C:2](C)(O)[S:1]C → C/C(C=[O:3])=[C:2](/C)O.C[SH:1] (loss of methanethiol): broken S1–C2, O3–H4; formed S1–H4; activation energy 50.1 ± 0.7 kcal/mol, reaction energy 5.9 ± 0.6 kcal/mol

CS[C:1](/C(C)=C/O)([CH3:2])[OH:3] → CS[C:1](/C(C)=C/O)=[CH2:2].[OH2:3] (loss of water): broken C1–O3, C2–H4; formed O3–H4; activation energy 66.1 ± 0.6 kcal/mol, reaction energy 12.7 ± 0.6 kcal/mol

CSC(C)(O)/[C:1](C)=C/[OH:2] → CS[C@@](C)(O)[C@H:1](C)C=[O:2] ([1,3] hydrogen shift): broken O2–H3; formed C1–H3; activation energy 68.5 ± 0.6 kcal/mol, reaction energy -6.3 ± 0.6 kcal/mol

CS[C:1](C)(/C(C)=C/[OH:3])[OH:2] → CS/[C:1](C)=C(\C)C=[O:3].[OH2:2] (loss of water): broken C1–O2, O3–H4; formed O2–H4; activation energy 70.4 ± 0.7 kcal/mol, reaction energy 2.2 ± 0.6 kcal/mol

C(=[CH:1]\Oc1ccccc1)/[CH2:2][SH:3] → C(/[CH2:1]Oc1ccccc1)=[CH:2]/[SH:3] (rearrangement): broken C2–H4, S3–H5; formed C1–H5, S3–H4; activation energy 56.9 ± 2.1 kcal/mol, reaction energy -0.2 ± 0.8 kcal/mol

S[CH2:2]/C=[CH:1]/O[c:3]1cccc[cH:4]1 → S/[CH:2]=C/[C@@H:1]1O[C@@:3]12C=CC=C[CH2:4]2 (rearrangement): broken C2–H5; formed C1–C3, C4–H5; activation energy 78.5 ± 0.8 kcal/mol, reaction energy 33.1 ± 0.8 kcal/mol

SC/[CH:1]=C/Oc1c[cH:3]cc[cH:2]1 → SC[C:1]1=COC2=C[CH2:3]C=C[CH:2]21 (rearrangement): broken C1–H4; formed C1–C2, C3–H4; activation energy 94.2 ± 0.8 kcal/mol, reaction energy 15.5 ± 0.8 kcal/mol